Calculated reaction energies (gas phase, electronic energies; reactants and products apart; closed-shell steps only)

# CS[C@@H](N)[C@](C)(CN)[C@@H](C)N

| product | reaction energy (kJ/mol) |
|---|---|
| CS.C[C@@H](N)[C@](C)(C=N)CN | 73 ± 3 |
| C=C[C@@](C)(CN)[C@H](N)SC.N | 64 ± 3 |
| C/C(=C\N)C(C)N.CSCN | 73 ± 3 |
| C=C(CN)C(C)N.CSCN | 94 ± 3 |

# C/N=C1\CS1.CC(N)N=C=N

| product | reaction energy (kJ/mol) |
|---|---|
| CC(N)NC(=N)N(C)C1=CS1 | 9 ± 3 |
| C=N[C@@]1(/C(N)=N/[C@@H](C)N)CS1 | -126 ± 3 |

# C=C(C)C(F)C(O)=C=C=O

| product | reaction energy (kJ/mol) |
|---|---|
| C=C(C)C(F)C(=O)C=C=O | -88 ± 3 |
| C/C(=C\F)CC(=O)C#CO | 68 ± 3 |
| C#CC.O=C=C/C(O)=C\F | 149 ± 3 |
| C[C@@]12COC#C[C@]1(O)[C@H]2F | 294 ± 3 |
| CC1=C(F)C(O)=CC(=O)C1 | -168 ± 3 |
| C=C(C)/C(F)=C(/O)C#CO | 98 ± 3 |

# C=C1OC1CCC

| product | reaction energy (kJ/mol) |
|---|---|
| CCCC1CC1=O | -28 ± 1 |
| C=C(O)/C=C\CC | -89 ± 1 |
| C=CC(=O)CCC | -131 ± 1 |
| C#CC(O)CCC | -7 ± 1 |

# CNC(=S)[C@@H]1C[C@H]1C

| product | reaction energy (kJ/mol) |
|---|---|
| C/N=C(/S)[C@@H]1C[C@H]1C | 56 ± 2 |
| C=C(C)/C=C(\S)NC | 43 ± 2 |
| CN/C(S)=C1/CC1C | 127 ± 2 |

# C[C@@]1(O)CC[C@H](O)O1

| product | reaction energy (kJ/mol) |
|---|---|
| CC(=O)CCC(O)O | 8 ± 1 |
| CC(O)(O)CCC=O | 20 ± 1 |
| CCC(O)OC(C)=O | -32 ± 1 |